Easiest reactions found, calculated (gas phase, no zero-point energy; relative to separate molecules; ±2 kJ/mol)

Reactions of ClCCC1CO1.S
* OC(CS)CCCl, barrier 206 kJ/mol   energy change -144 kJ/mol